Easiest reactions found, calculated (electronic energies, gas phase; reactants and products apart; closed-shell steps only)

C[Si](C)(C)C#N.NC(N)(Br)N=S

| product | reaction energy (kcal/mol) | barrier (kcal/mol) |
|---|---|---|
| C[Si](C)(C)/C(Br)=N/SN=C(N)N | -28 ± 2 | -3 ± 2 |
| C[Si](C)(C)[N+]([S-])(C#N)C(N)(N)Br | -3 ± 2 | 36 ± 2 |
| C[Si](C)(C)N(SC#N)C(N)(N)Br | -38 ± 2 | 37 ± 2 |

CS(=O)(=O)/C=N/C(=O)CB(O)O

| product | reaction energy (kcal/mol) | barrier (kcal/mol) |
|---|---|---|
| O=C(CB(O)O)NC1CS1(=O)=O | +5 ± 1 | 53 ± 1 |
| C=S(=O)(O)/C=N/C(=O)CB(O)O | +46 ± 1 | 65 ± 1 |
| CS(=O)(=O)/C=[NH+]/C(=O)C=[B-](O)O | +22 ± 1 | 66 ± 1 |
| CS(=O)(=O)C#N.O=CCB(O)O | +21 ± 1 | 80 ± 1 |

C=C1CC/C1=C1/OCC1=S

| product | reaction energy (kcal/mol) | barrier (kcal/mol) |
|---|---|---|
| C=C1CC=C1C1=C(S)CO1 | +11 ± 1 | 36 ± 1 |
| C=C1CC/C1=C(/[O-])C1=[S+]C1 | +24 ± 2 | 45 ± 2 |
| C=C1CC/C1=C1/O[C@@H]2S[C@H]12 | +12 ± 1 | 58 ± 1 |
| C=C1CC/C1=C1\SC12CO2 | +23 ± 1 | 70 ± 1 |

C=C=[BH-]C#[O+].CC12O[S+]1[C-]2CO

| product | reaction energy (kcal/mol) | barrier (kcal/mol) |
|---|---|---|
| C[C@@]12OS[C@]1(CO)CC1=C(B1)O2 | -26 ± 1 | 31 ± 1 |
| C[C@@]12CC3=C(B3)O[C@]1(CO)SO2 | -23 ± 1 | 34 ± 1 |
| CC12O[S+]1[C-]2C(O)CC1=[BH-]C1=[OH+] | -25 ± 1 | 64 ± 1 |

Nc1ccc(C(F)F)cc1

| product | reaction energy (kcal/mol) | barrier (kcal/mol) |
|---|---|---|
| N=C1C=CC(C(F)F)=CC1 | +27 ± 1 | 80 ± 1 |

CS(=O)(=O)c1ccccc1.[SiH4]

| product | reaction energy (kcal/mol) | barrier (kcal/mol) |
|---|---|---|
| C[SH](=O)(O[SiH3])c1ccccc1 | +24 ± 1 | 41 ± 1 |
| CS(=O)(=O)C1=CC([SiH3])C=CC1 | +2 ± 1 | 48 ± 1 |
| CS(=O)(=O)C1=CCC=CC1[SiH3] | +3 ± 1 | 48 ± 1 |
| CS(=O)(O[SiH3])=C1C=CC=CC1 | +23 ± 1 | 57 ± 1 |